Loss of water, calculated (gas phase, no zero-point energy; products apart; closed-shell steps only; machine-learned potential)

(barrier, reaction energy; kcal/mol)
CC1=C=NN[C@@](C)([C@@H](N)O)O1 → CC1=C=NNC(C)(C=N)O1.O: 60.8 ± 0.8, 15.8 ± 0.8
CC(C)C1(O)CP1 → CC(C)C1=CP1.O: 77.0 ± 0.5, 27.2 ± 0.5
C[C@@H](NO)[C@](C)(O)CO → C/C(=C\O)C(C)NO.O: 77.1 ± 0.6, 15.1 ± 0.6
CO[C@@H]1OC[C@H]1[C@@H](C)O → C/C=C1/COC1OC.O: 72.8 ± 0.4, 16.0 ± 0.4
C=C(C)C(C)(C)N(C)O → C=NC(C)(C)C(=C)C.O: 58.3 ± 0.6, -22.8 ± 0.6
CN/N=C(\CBr)OC(N)(N)O → CN/N=C(\CBr)OC(=N)N.O: 53.8 ± 0.8, 13.2 ± 0.8
C=CC=C(O)O → C=CC=C=O.O: 47.9 ± 0.3, 13.0 ± 0.2
N#C[C@@](N)(O)[C@@]1(Br)CN1 → N#CC(=N)C1(Br)CN1.O: 62.2 ± 0.6, 13.6 ± 0.6
C[C@@H](S)O[C@@H](O)S → CC(S)OC=S.O: 39.2 ± 0.5, 2.9 ± 0.5
CCC(C)(O)NCF → CC/C(C)=N\CF.O: 56.9 ± 0.6, 17.5 ± 0.6